Calculated reactions, lowest barriers found (electronic energies, gas phase; relative to separate molecules; machine-learned potential)

Start: CC(=O)/C=C/C(C)=O.CC(=O)O
* CC(=O)/C=C/C(C)(O)OC(C)=O, Ea = 0.41 ± 0.02 eV; ΔE -0.34 ± 0.02 eV
* CC(=O)/C=C/C(C)(O)CC(=O)O, Ea = 2.86 ± 0.09 eV; ΔE -0.48 ± 0.02 eV